Loss of water, calculated barrier and reaction energy (gas phase, no zero-point energy; products apart; closed-shell steps only; ±0.6 kcal/mol)

(barrier, reaction energy; kcal/mol)
OCNO>>C=NO.O  59  +5
CCC(O)/C(C)=C/F>>C/C=C/C(C)=C/F.O  70  +9
C=CC/C(S)=C/CO>>C=CCC(=S)C=C.O  29  +7
OCNO>>C=[NH+][O-].O  43  +16
C/C(=N\C(N)O)C(C)C>>C=C(/N=C/N)C(C)C.O  48  +11
C/C=C(\CC(C)O)C(P)(P)S>>C=CC/C(=C\C)C(P)(P)S.O  75  +14
OC/C=C\CC1(Br)CNC1>>C=C=CCC1(Br)CNC1.O  81  +20
CC1CC1=C=C(O)S>>CC1CC1=C=C=S.O  42  +8
CC(N)(S)P(O)O>>CC1(N)[SH+]P1[O-].O  44  +34
C=C(OC)[SiH2]CNO>>C=C(OC)[SiH2]C=N.O  57  -21
C[C@@H]1[C@@H](CO)COCN1N>>C=C1COCN(N)C1C.O  73  +11
CC/C=N/C#CC(=N)O>>CC/C=N/C#CC#N.O  66  +7
C=C(F)C1CSC1(O)O>>C=C(F)C1CSC1=O.O  43  -1
CC(O)(CN)N(O)CBr>>CC(O)(CN)/N=C\Br.O  66  -23
OC12C=NCCC1=CCC2>>C1=NCCC2=CCC=C12.O  62  +5